Substituent effects on [R]C=C[N+](=O)[O-] with methanethiol (addition), calculated (electronic energies, gas phase; relative to separate molecules; lowest routes found)

R = cyclobutyl: CS.O=[N+]([O-])/C=C/C1CCC1 → CSON(O)/C=C/C1CCC1

barrier, reaction energy (kcal/mol)
methylsulfinyl: 31.5 ± 2.1, 8.0 ± 0.7
cyanomethyl: 32.6 ± 2.1, 7.8 ± 0.7
cyclobutyl: 32.7 ± 2.1, 11.9 ± 0.8
cyclopropyl: 34.8 ± 2.1, 13.6 ± 0.7
H: 35.5 ± 2.1, 9.1 ± 0.5